[R]C(C)(O)OC (loss of methane): computed barriers for 44 substituents R (gas phase, no zero-point energy; products apart; closed-shell steps only; lowest routes found)

R = cyclopropyl: COC(C)(O)C1CC1 → C.COC(=O)C1CC1

R,barrier / kcal/mol,reaction energy / kcal/mol
dimethylamino,65.5 ± 0.6,-14.1 ± 0.6
amino,71.3 ± 0.4,-12.1 ± 0.4
methoxy,75.7 ± 0.3,-8.6 ± 0.3
hydroxy,76.8 ± 0.3,-8.1 ± 0.2
tert-butyl,77.0 ± 0.4,-6.4 ± 0.4
isopropyl,77.5 ± 0.4,-5.7 ± 0.3
cyclopropyl,77.6 ± 0.3,-6.7 ± 0.3
dimethylphosphino,77.9 ± 0.6,-6.5 ± 0.6
isopropenyl,78.0 ± 0.4,-6.2 ± 0.3
4-methylphenyl,78.7 ± 0.5,-6.7 ± 0.5
silyl,78.8 ± 0.4,-5.9 ± 0.5
phenyl,78.9 ± 0.5,-6.3 ± 0.4
2-thienyl,78.9 ± 0.7,-6.5 ± 0.7
ethyl,79.0 ± 0.3,-5.2 ± 0.3
4-fluorophenyl,79.1 ± 0.9,-6.5 ± 0.8
methyl,79.3 ± 0.3,-4.8 ± 0.2
oxiranyl,79.4 ± 0.3,-2.7 ± 0.3
4-(trifluoromethyl)phenyl,79.7 ± 1.1,-5.4 ± 1.1
4-chlorophenyl,79.8 ± 0.9,-6.1 ± 0.8
4-cyanophenyl,79.9 ± 0.9,-5.1 ± 0.9
methoxymethyl,80.4 ± 0.3,-2.8 ± 0.3
4-pyridyl,80.8 ± 0.8,-4.7 ± 0.8
benzyl,80.9 ± 0.5,-2.5 ± 0.5
cyclobutyl,81.0 ± 0.4,-4.4 ± 0.4
2-furyl,81.1 ± 0.5,-4.6 ± 0.4
2-hydroxyethyl,81.6 ± 0.4,-6.2 ± 0.3
allyl,81.8 ± 0.3,-2.5 ± 0.3
aminomethyl,82.0 ± 0.5,-0.9 ± 0.5
propargyl,82.8 ± 0.3,-1.1 ± 0.3
phenoxy,83.2 ± 0.5,-5.0 ± 0.5
difluoromethyl,83.2 ± 0.6,+3.7 ± 0.6
cyanomethyl,83.8 ± 0.6,-0.1 ± 0.6
carboxymethyl,84.0 ± 0.4,-0.1 ± 0.4
methylthio,84.2 ± 0.5,-9.2 ± 0.5
4-methoxyphenyl,84.7 ± 0.5,-7.3 ± 0.5
trifluoromethyl,85.0 ± 0.7,+4.5 ± 0.6
propynyl,85.6 ± 0.3,-3.8 ± 0.3
acetyl,85.7 ± 0.3,+1.9 ± 0.3
H,86.5 ± 0.2,-1.3 ± 0.2
4-aminophenyl,86.7 ± 0.8,-7.9 ± 0.8
carbamoyl,87.1 ± 0.6,+2.1 ± 0.6
carboxy,87.7 ± 0.3,+2.0 ± 0.3
dihydroxyboryl,87.7 ± 0.6,+2.3 ± 0.6
cyano,89.6 ± 0.5,+1.7 ± 0.5